Calculated reaction path (gas phase, electronic energies; ±0.4 kcal/mol)

C=C/C=C(/C=O)CC(=O)O → C/C=C\C(C=O)=C\C(=O)O ([1,5] hydrogen shift)

18
reactant, positions in Å
O 2.399 -0.771 1.916
C 1.556 -1.086 1.109
C 0.495 -0.167 0.604
C 0.444 1.072 1.122
C -0.512 2.133 0.811
C -1.835 1.982 0.701
C -0.417 -0.706 -0.455
C 0.344 -1.256 -1.636
O 1.535 -1.205 -1.791
O -0.489 -1.822 -2.530
H 1.521 -2.113 0.711
H 1.226 1.311 1.834
H -0.093 3.129 0.721
H -2.474 2.829 0.494
H -2.313 1.024 0.850
H -1.062 -1.502 -0.077
H -1.082 0.069 -0.834
H 0.064 -2.135 -3.257

18
transition state, 33.6 kcal/mol above the reactant
O 2.716 -0.517 1.672
C 1.909 -0.847 0.831
C 0.575 -0.191 0.696
C 0.354 0.940 1.476
C -0.570 1.899 1.073
C -1.594 1.634 0.139
C -0.369 -0.601 -0.296
C 0.116 -1.318 -1.500
O 1.214 -1.217 -1.985
O -0.856 -2.076 -2.050
H 2.109 -1.684 0.154
H 1.123 1.196 2.192
H -0.332 2.929 1.312
H -2.008 2.487 -0.389
H -2.341 0.889 0.381
H -1.342 -0.939 0.033
H -0.920 0.662 -0.597
H -0.478 -2.460 -2.850

18
product, -0.8 kcal/mol relative to the reactant
O 2.954 0.243 1.106
C 2.194 -0.409 0.424
C 0.721 -0.149 0.444
C 0.277 0.875 1.392
C -0.733 1.740 1.219
C -1.612 1.894 0.019
C -0.148 -0.868 -0.299
C 0.195 -1.895 -1.305
O 1.276 -2.140 -1.780
O -0.920 -2.563 -1.670
H 2.547 -1.219 -0.220
H 0.879 0.960 2.287
H -0.917 2.434 2.031
H -1.851 2.944 -0.137
H -2.560 1.368 0.153
H -1.210 -0.724 -0.160
H -1.142 1.506 -0.882
H -0.644 -3.212 -2.330

Bond lengths, start to saddle to product (Å; atoms in order): C7–H17 1.09, 1.41, 2.64; C6–H17 2.57, 1.39, 1.09